Computed reactions, easiest found (electronic energies, gas phase; reactants and products apart; closed-shell steps only; from a machine-learned potential)

CC(N)N(O)CCF

| product | reaction energy (kcal/mol) | barrier (kcal/mol) |
|---|---|---|
| CC(N)/N=C/CF.O | -20 ± 1 | 58 ± 1 |
| C/C(N)=N\CCF.O | -33 ± 1 | 62 ± 1 |
| C=CN(O)C(C)N.F | 10 ± 1 | 63 ± 1 |

* * *

C[C@H]1C[C@](CO)(OCl)[C@@H](O)N1

| product | reaction energy (kcal/mol) | barrier (kcal/mol) |
|---|---|---|
| C[C@H](N)C[C@](C=O)(CO)OCl | 10 ± 1 | 32 ± 1 |
| C[C@H]1C[C@](CO)(OCl)C=N1.O | 14 ± 1 | 55 ± 1 |
| C=CC[C@](CO)(OCl)[C@H](N)O | 16 ± 1 | 74 ± 1 |

* * *

C=C(O)Cc1ccc(C#N)cc1

| product | reaction energy (kcal/mol) | barrier (kcal/mol) |
|---|---|---|
| N#CC1=C[C@H]2C3=C[C@@H]1C[C@]2(O)C3 | 66 ± 1 | 89 ± 1 |
| C=C=O.Cc1ccc(C#N)cc1 | 16 ± 1 | 92 ± 1 |

* * *

O=C1CC(C/C=N/O)CCN1

| product | reaction energy (kcal/mol) | barrier (kcal/mol) |
|---|---|---|
| O/N=C/CC1CCN=C(O)C1 | 10 ± 1 | 43 ± 1 |
| N#CCC1CCNC(=O)C1.O | -32 ± 1 | 61 ± 1 |
| O=C1CC(/C=C/NO)CCN1 | 14 ± 1 | 73 ± 1 |
| C=CC(C/C=N/O)CC(N)=O | 15 ± 1 | 89 ± 1 |

* * *

NC1=C=CC=N1

| product | reaction energy (kcal/mol) | barrier (kcal/mol) |
|---|---|---|
| N=C1C=CC=N1 | -56 ± 2 | 23 ± 2 |
| [NH-]C1=C=CC=[NH+]1 | -5 ± 2 | 42 ± 2 |
| NC1=NC=C=C1 | 2 ± 2 | 62 ± 2 |

* * *

C=C(O)CC(=O)O

| product | reaction energy (kcal/mol) | barrier (kcal/mol) |
|---|---|---|
| C=C(C)O.O=C=O | -6 ± 1 | 35 ± 1 |
| O=C1CC(O)(O)C1 | 23 ± 1 | 53 ± 1 |
| C=C1CC(O)(O)O1 | 25 ± 1 | 54 ± 1 |
| C=C1CC(=O)O1.O | 27 ± 1 | 60 ± 1 |
| CC(=O)CC(=O)O | -10 ± 1 | 61 ± 1 |

* * *

C=C(S)C#CS.N=CC(Cl)CS

| product | reaction energy (kcal/mol) | barrier (kcal/mol) |
|---|---|---|
| SC[C@H](Cl)[C@H]1NCC(S)=C=C1S | -16 ± 1 | 24 ± 1 |

* * *

CC1=C(C#N)N(N)CCC1

| product | reaction energy (kcal/mol) | barrier (kcal/mol) |
|---|---|---|
| CC1=CCCN=C1C#N.N | -7 ± 1 | 53 ± 1 |
| CC(=C=C=N)CCCN=N | 52 ± 1 | 71 ± 1 |
| CC1=C(C#N)N=CCC1.N | -10 ± 1 | 78 ± 1 |
| C/C(=C\C#N)CCCN=N | 12 ± 1 | 121 ± 1 |